Calculated reaction path (gas phase, no zero-point energy; from a machine-learned potential, ±1.7 kJ/mol)

CC(CO)C(=O)C=O → C/C=C(\O)C=O.C=O (loss of formaldehyde)

16
reactant, positions in Å
C 0.35 1.10 0.94
C 0.17 0.29 -0.35
C -1.12 0.66 -1.08
O -2.27 0.50 -0.28
C 0.20 -1.18 -0.02
O -0.77 -1.91 -0.02
C 1.54 -1.81 0.33
O 2.59 -1.22 0.25
H 1.27 0.84 1.45
H -0.49 0.93 1.61
H 0.38 2.16 0.70
H 1.02 0.49 -1.00
H -1.08 1.71 -1.35
H -1.20 0.07 -2.00
H -2.36 -0.44 -0.11
H 1.47 -2.86 0.65

16
transition state, 161 kJ/mol above the reactant
C 0.02 1.29 1.28
C 0.56 0.39 0.21
C -0.95 0.50 -1.15
O -2.00 0.05 -0.57
C 0.32 -0.98 0.21
O -0.75 -1.50 0.70
C 1.20 -1.90 -0.59
O 2.20 -1.54 -1.16
H 0.67 1.26 2.15
H -0.98 0.99 1.59
H -0.02 2.32 0.94
H 1.46 0.70 -0.31
H -0.79 1.58 -1.16
H -0.53 -0.03 -2.01
H -1.56 -0.86 0.22
H 0.84 -2.94 -0.61

16
product, 82 kJ/mol relative to the reactant
C 0.33 1.15 1.43
C 1.15 0.13 0.70
C -2.19 0.80 -1.58
O -2.42 0.70 -0.39
C 0.69 -0.98 0.12
O -0.61 -1.39 0.04
C 1.60 -1.96 -0.52
O 2.80 -1.83 -0.61
H 0.82 1.42 2.37
H -0.67 0.79 1.66
H 0.24 2.07 0.85
H 2.22 0.27 0.64
H -2.77 1.47 -2.22
H -1.39 0.21 -2.05
H -1.21 -0.66 0.22
H 1.09 -2.85 -0.93

Changing bonds at start, saddle and product (Å; atoms numbered as listed): C2–C3 1.52, 2.04, 4.10; O4–H15 0.96, 1.28, 1.92; O6–H15 2.17, 1.14, 0.97


OC1=CCC2N=C12 → OC1=CCC=N[C]1 (ring opening)

12
reactant, positions in Å
O 2.27 0.34 -0.93
C 1.02 0.18 -0.45
C 0.13 -0.77 -0.80
C -1.16 -0.71 0.02
C -1.03 0.61 0.77
N 0.09 0.69 1.88
C 0.37 0.89 0.66
H 2.75 0.95 -0.36
H 0.38 -1.60 -1.45
H -1.20 -1.58 0.69
H -2.06 -0.73 -0.60
H -1.79 1.37 0.78

12
transition state, 92 kJ/mol above the reactant
O 2.16 0.39 -1.13
C 1.02 0.18 -0.43
C 0.18 -0.84 -0.68
C -1.12 -0.71 0.03
C -1.10 0.46 0.98
N -0.03 0.84 1.77
C 0.84 0.96 0.79
H 2.67 1.06 -0.65
H 0.40 -1.65 -1.36
H -1.38 -1.63 0.58
H -1.92 -0.54 -0.69
H -1.98 1.10 1.03

12
product, -11 kJ/mol relative to the reactant
O 2.46 -0.14 -0.66
C 1.19 0.06 -0.22
C 0.15 -0.68 -0.66
C -1.26 -0.45 -0.15
C -1.19 0.31 1.12
N -0.17 1.09 1.28
C 0.78 1.30 0.41
H 2.95 0.67 -0.45
H 0.28 -1.31 -1.52
H -1.76 -1.40 0.05
H -1.85 0.04 -0.94
H -1.86 0.13 1.95

Bond lengths, start to saddle to product (Å; atoms in order): C5–C7 1.43, 2.01, 2.31